[1,3] shift of a group, calculated (electronic energies, gas phase; closed-shell steps only; ±0.6 kcal/mol)

reaction energy in kcal/mol
C=C(C)[C@]1(Cl)C(=O)[C@@H]1O → CC1=C(Cl)C(O)C(=O)C1: -49.8
COC=C=C(F)C(N)N → C/C(C=O)=C(\F)C(N)N: -36.9
CC1OC=C=NCO1 → CC1OCN=C1C=O: -47.3
CC1(CN)CC1=C=S → C/C(CN)=C1\CC1=S: 6.6
CCO/C(Br)=N/CO → C=NC(O)(Br)OCC: 3.7